Calculated relative energies of isomers, kcal/mol (gas phase, no zero-point energy; best shapes found; ±0.6 kcal/mol)

C[C@H]1CS[C@H](S)C[C@H]1C < CC(C)C(C)CSC=S < C[C@@H](CS)[C@H](C)CC=S < CC1C[SH+]C([S-])CC1C < CC1C[CH-][SH+]SCC1C
0, 15, 20, 38, 47

---

C=C1C=NC/C(=C\C)O1 < C=C(CC)OC1=CC1=N < CC=C=CNC1CC1=O < C/C=C1\CNC=C[C]O1 < C/C=C1\CNC2C=C2O1
0, 44, 46, 50, 56

---

C/N=C1\OC(C)N1C < C/C=[N+](C)/C([O-])=N/C < C/C=[N+](C)\C([O-])=N\C
0, 1, 4

---

C=C=CCCCC(C)=S < C=C=CCC/C=C(/C)S < C=C=CCCCC(=C)S
0, 2, 4

---

CC/C(C=S)=C/CN < C=C/C(=C\SN)CC < CCC1=CCC1SN < C/C=C(\[CH-][S+]=N)CC
0, 4, 12, 21

---

C=C/C(=C\P(O)S)NC ≈ CNC1=CCP(S)C1O < CN[C@]12CCP(S1)[C@@H]2O < C/N=C1/CCP(S)C1O < CN[C@]12CCP(S)[C@H]1O2 < C/C=C(/NC)C(O)P=S < C=C[C@H](NC)[C@@H](O)P=S < C=C[C@H](NC)[C@H](O)P=S
0, 0, 1, 6, 13, 15, 24, 25

---

CCC[C@H](Br)[C@@H](C)Br < CCCC(Br)(Br)CC < CCCC(C)C(Br)Br
0, 3, 5

---

CCC1=CCCSC1(C)Br < CC[C@]12CC[C@H](S1)[C@@]2(C)Br < C/C=C(\CC)CCC(=S)Br ≈ CC[C@]1([C@H](C)Br)CCC1=S < CC/C(CCC=S)=C(\C)Br < CC/C(C/C=C/S)=C(\C)Br
0, 3, 18, 18, 20, 21

---

N[C@H]1O[C@@H]2OC[C@H]1O2 < N=CC(O)COC=O ≈ N=CC(CO)OC=O < N=C[C@H]1CO[C@@H](O)O1
0, 1, 1, 6

---

F/C=C1/COC2CON1C2 < OC/C(=C/F)N1CC=CO1 ≈ OC/C(=C/F)N1C=CCO1
0, 5, 5